Easiest computed reactions found for CC(=O)NOC(F)(F)F, by partner (electronic energies, gas phase; relative to separate molecules; closed-shell steps only; machine-learned potential, ±0.04 eV)

- dimethylamine → CN(C)C(C)(O)NOC(F)(F)F (barrier 1.40 eV, reaction energy -0.28 eV)
- imidazole → C[C@@]1(NOC(F)(F)F)O[C@@H]2C=N[C@H]1N2 (barrier 1.86 eV, reaction energy 1.05 eV)
- isoprene → C=C(C)C(C)O/C(C)=N\OC(F)(F)F (barrier 1.61 eV, reaction energy -0.32 eV)
- dimethylborane → CB(C)OC(C)NOC(F)(F)F (barrier 0.24 eV, reaction energy -1.93 eV)
- silane → CC(NOC(F)(F)F)O[SiH3] (barrier 1.70 eV, reaction energy -1.40 eV)